Calculated start, saddle point and product (gas phase, no zero-point energy; from a machine-learned potential, ±0.8 kcal/mol)

NC1=C(Br)C(=C=S)C(F)OC1 → C=C(N)C(Br)=C=C=S.O=CF (retro-[4+2] cycloaddition)

Start (Å)
N 0.45 -2.26 -0.95
C 0.25 -1.01 -0.40
C -0.56 -0.07 -0.91
Br -1.58 -0.41 -2.46
C -0.69 1.23 -0.28
C -1.39 2.25 -0.74
S -2.20 3.48 -1.22
C 0.06 1.40 1.03
F -0.76 0.97 2.07
O 1.23 0.69 1.04
C 1.07 -0.70 0.82
H 0.76 -2.96 -0.29
H -0.28 -2.59 -1.56
H 0.31 2.44 1.22
H 2.08 -1.09 0.68
H 0.62 -1.17 1.70

Saddle point (Å), 48.4 kcal/mol above the start
N 0.82 -2.15 -1.12
C 0.18 -1.22 -0.31
C -0.68 -0.24 -0.83
Br -1.27 -0.42 -2.63
C -0.91 0.94 -0.15
C -1.88 1.82 -0.16
S -2.95 2.92 0.01
C 0.64 1.69 0.74
F 0.06 2.14 1.90
O 1.52 0.84 0.83
C 0.52 -1.08 1.02
H 1.00 -3.04 -0.68
H 0.43 -2.25 -2.04
H 0.73 2.52 0.03
H 1.30 -1.68 1.46
H -0.14 -0.54 1.69

Product (Å), 25.1 kcal/mol from the start
N 0.79 -2.27 -1.24
C 0.06 -1.37 -0.48
C -0.81 -0.42 -1.19
Br -1.45 -0.97 -2.91
C -1.20 0.76 -0.74
C -1.65 1.92 -0.54
S -2.16 3.38 -0.22
C 1.00 2.17 1.49
F 0.46 1.62 2.59
O 2.00 1.78 1.02
C 0.14 -1.27 0.86
H 1.13 -3.06 -0.72
H 0.37 -2.54 -2.12
H 0.36 2.98 1.15
H 0.77 -1.94 1.43
H -0.42 -0.52 1.39

Bond lengths, start to saddle to product (Å; atoms in order): C5–C8 1.51, 1.94, 3.43; O10–C11 1.42, 2.17, 3.58


CC(=O)C/C=C(/C1CC1)C(F)(F)F → C=CC/C(=C/CC(C)=O)C(F)(F)F

Start (Å)
C 2.67 1.57 0.07
C 2.13 1.59 -1.33
C 2.25 0.29 -0.60
C 1.05 -0.42 -0.11
C -0.17 -0.29 -0.65
C 1.25 -1.31 1.10
F 2.54 -1.39 1.45
F 0.83 -2.56 0.89
F 0.59 -0.85 2.18
C -1.44 -0.90 -0.17
C -2.53 0.15 0.04
C -3.78 -0.33 0.72
O -2.39 1.30 -0.33
H 2.03 1.95 0.85
H 3.73 1.74 0.22
H 2.82 1.77 -2.14
H 1.14 2.00 -1.47
H 3.07 -0.35 -0.90
H -0.26 0.36 -1.51
H -1.34 -1.48 0.74
H -1.83 -1.59 -0.93
H -3.54 -0.64 1.74
H -4.52 0.46 0.74
H -4.18 -1.20 0.20

Saddle point (Å), 62.5 kcal/mol above the start
C 3.24 2.41 -1.05
C 2.31 1.34 -1.03
C 2.15 0.34 0.03
C 0.94 -0.39 0.22
C -0.26 -0.00 -0.29
C 1.03 -1.64 1.06
F 2.25 -1.86 1.54
F 0.70 -2.74 0.35
F 0.20 -1.61 2.11
C -1.56 -0.72 -0.18
C -2.68 0.19 0.29
C -3.91 -0.49 0.82
O -2.59 1.40 0.22
H 3.95 2.54 -0.25
H 3.35 2.99 -1.95
H 2.86 0.34 -1.37
H 1.48 1.40 -1.74
H 3.00 0.15 0.66
H -0.31 0.95 -0.80
H -1.52 -1.60 0.46
H -1.87 -1.09 -1.17
H -3.66 -1.02 1.74
H -4.69 0.23 1.01
H -4.26 -1.25 0.11

Product (Å), -4.7 kcal/mol from the start
C 2.56 2.53 -0.84
C 2.26 1.29 -1.21
C 2.37 0.10 -0.32
C 1.05 -0.56 -0.02
C -0.14 -0.04 -0.35
C 1.12 -1.88 0.71
F 2.39 -2.25 0.94
F 0.55 -2.88 0.02
F 0.51 -1.84 1.90
C -1.48 -0.64 -0.09
C -2.49 0.38 0.41
C -3.76 -0.20 0.97
O -2.28 1.57 0.36
H 2.89 2.76 0.16
H 2.48 3.36 -1.54
H 3.03 -0.64 -0.78
H 1.92 1.10 -2.22
H 2.85 0.38 0.62
H -0.15 0.92 -0.84
H -1.46 -1.49 0.59
H -1.89 -1.03 -1.03
H -3.55 -0.69 1.92
H -4.49 0.60 1.13
H -4.17 -0.95 0.30

Changing bonds at start, saddle and product (Å; atoms numbered as listed): C1–C3 1.51, 2.57, 2.50; C2–H16 1.08, 1.19, 2.12; C3–H16 2.21, 1.57, 1.09